[1,3] hydrogen shift, calculated barrier and reaction energy (gas phase, no zero-point energy; closed-shell steps only; ±0.6 kcal/mol)

(barrier, reaction energy; kcal/mol)
- C=C(O)[C@@H](C)[Si@](C)(N)C[SiH3] → CC(=O)[C@@H](C)[Si@](C)(N)C[SiH3]: 55, -11
- NN1CC(S)(C=S)C=C1O → NN1CC(S)(C=S)CC1=O: 57, -21
- N/N=C1\CC1(N)CO[SiH3] → N[N-]C1=CC1([NH3+])CO[SiH3]: 60, +47
- CC[C@@](C)(N)[C@H](CN)SC → CCC(C)([NH3+])[C-](CN)SC: 60, +52
- C/N=C/[C@@H](S)[C@@H](F)OC → CN/C=C(\S)C(F)OC: 62, 0
- CC(C(N)=O)P1CN1 → C/C(=C(/N)O)P1CN1: 65, +21
- C=C1C=C(O)OC=C1N → C=C1C=C(O)OCC1=N: 69, +4
- C=C(F)C(C)=O → C=C(O)C(=C)F: 70, +10
- NC1=CCC(Cl)(Cl)C1 → N=C1CCC(Cl)(Cl)C1: 71, -2
- C=C1OC[C@@H](NN)[C@@H]1O → C=C1OC[C-](N[NH3+])C1O: 72, +65